Calculated relative energies of isomers, kcal/mol (gas phase, electronic energies; best shapes found; machine-learned potential, ±0.7 kcal/mol)

C[C@H]1C=C(Cl)[C@](C)(N)S1 < CC1(N)SCC/C1=C/Cl < CC(=S)/C(CCl)=C(\C)N < C[C@@H]1S[C@@](C)(N)/C1=C\Cl < CC(=N)/C(=C\Cl)C(C)S < C=C(N)/C(=C\Cl)C(C)S
0.0, 5.8, 6.8, 15.8, 16.2, 19.7

C=C(F)/C=C(\CC)CSC < C=C(/C=C(/F)CC)CSC < C=C(F)C1C(CC)C[S+]1[CH2-]
0.0, 1.1, 45.3